Computed reactant, transition state and product (gas phase, electronic energies; machine-learned potential, ±0.03 eV)

CC1CCN1C(C)(C)N → CC(C)=N.CC1CCN1

25
reactant, positions in Å
C -1.903 -0.259 -1.530
C -0.543 -0.702 -1.041
C -0.361 -2.195 -0.706
C 0.393 -1.728 0.550
N -0.214 -0.394 0.369
C 0.546 0.794 0.735
C -0.269 2.021 0.331
C 1.939 0.886 0.108
N 0.725 0.677 2.180
H -2.106 -0.695 -2.509
H -1.974 0.823 -1.622
H -2.669 -0.595 -0.833
H 0.241 -0.365 -1.732
H -1.312 -2.667 -0.470
H 0.187 -2.802 -1.420
H 1.476 -1.739 0.402
H 0.160 -2.202 1.500
H -1.272 1.955 0.752
H -0.350 2.108 -0.753
H 0.215 2.924 0.704
H 2.564 0.053 0.422
H 2.425 1.809 0.424
H 1.880 0.901 -0.979
H 1.222 1.482 2.540
H -0.187 0.655 2.621

25
transition state, 2.37 eV above the reactant
C -2.209 -0.139 -1.012
C -0.788 -0.634 -0.933
C -0.537 -2.138 -0.712
C 0.562 -1.723 0.277
N -0.056 -0.367 0.347
C 0.751 0.889 0.747
C 0.176 2.079 -0.013
C 2.226 0.707 0.416
N 0.407 0.810 2.136
H -2.688 -0.562 -1.895
H -2.258 0.944 -1.085
H -2.769 -0.456 -0.133
H -0.181 -0.257 -1.758
H -1.383 -2.608 -0.214
H -0.238 -2.726 -1.574
H 1.542 -1.672 -0.192
H 0.630 -2.211 1.243
H -0.885 2.185 0.204
H 0.326 2.014 -1.093
H 0.681 2.977 0.341
H 2.641 -0.108 1.003
H 2.749 1.618 0.703
H 2.410 0.533 -0.650
H 0.246 1.733 2.525
H -0.535 -0.143 1.370

25
product, 0.60 eV relative to the reactant
C -2.667 -0.776 -1.267
C -1.205 -1.065 -1.491
C -0.629 -2.390 -0.958
C 0.494 -1.541 -0.339
N -0.253 -0.281 -0.642
C 1.210 1.521 1.491
C 0.825 2.765 0.744
C 2.489 0.870 1.059
N 0.523 0.986 2.425
H -3.287 -1.421 -1.889
H -2.899 0.260 -1.515
H -2.936 -0.949 -0.223
H -0.949 -0.907 -2.540
H -1.276 -2.837 -0.202
H -0.348 -3.148 -1.686
H 1.425 -1.575 -0.907
H 0.715 -1.692 0.715
H -0.068 3.222 1.167
H 0.632 2.503 -0.297
H 1.639 3.491 0.759
H 2.679 -0.017 1.654
H 3.320 1.568 1.169
H 2.424 0.602 0.004
H -0.308 1.548 2.607
H -0.735 0.008 0.204

Bond lengths, start to saddle to product (Å; atoms in order): N5–C6 1.46, 1.55, 3.15; N9–H25 1.01, 1.54, 2.73; N5–H25 2.48, 1.15, 1.02